Ring opening, calculated (electronic energies, gas phase; closed-shell steps only; machine-learned potential)

(reaction energy, barrier; kcal/mol)
OCC/C(=C/CF)C1=CCC1 | C=CC(=C)/C(=C\CF)CCO | -7 ± 1 | 37 ± 1
OC1=N[C]CC1 | C=C=NC(=C)O | -23 ± 1 | 26 ± 1
CC1NN(C)S1 | C/N=[NH+]/C(C)[S-] | 2 ± 1 | 23 ± 2
OC1=C(F)N(C=S)C=C=N1 | C#C/N=C(O)\C(F)=N\C=S | -14 ± 2 | 25 ± 2
COC1C(=O)C1(N)N | CO/C=C(/[O-])C(N)=[NH2+] | -25 ± 1 | 9 ± 1
N=CC(=N)C1=NNCC1 | C=[NH+][N-]C(=C)C(=N)C=N | 41 ± 1 | 71 ± 1
CC1C=CNO1 | C/C=C\C=[NH+]/[O-] | 2 ± 1 | 32 ± 1
OC1C=CC=C=N1 | N#C/C=C\C=C/O | -48 ± 1 | 8 ± 1
CC(O)C1=CC=CNC1 | C=C(/C=C\C=N)C(C)O | 16 ± 1 | 54 ± 1
C[C@]1(Br)C(=S)[C@H]1N | C/C(Br)=C(/[S-])C=[NH2+] | -15 ± 1 | 5 ± 1